Computed reactions, easiest found (gas phase, no zero-point energy; relative to separate molecules; products apart, ions in contact; closed-shell steps only)

product, barrier, reaction energy (eV)

B[C@@]1(O)CC[C@H](N)C1=O
BC(O)(CC)C(=O)C=N	4.53 ± 0.03	0.56 ± 0.03

CN1C=NCC1.O=N/C(Cl)=[NH+]\[O-]
CN1C=NCC1.O=N/C(Cl)=N\O	0.06 ± 0.10	-0.37 ± 0.09  (hydrogen shift, carried by another molecule)
CN1C=[NH+]CC1.O=N[C]N=O.[Cl-]	0.91 ± 0.09	0.11 ± 0.10  (loss of chloride)
O/N=C(/Cl)NOCN1C=NCC1	1.46 ± 0.10	-1.57 ± 0.10  (addition)

CC[C@@](C)(OC)[C@H](S)CCO
CC/C(C)=C(/S)CCO.CO	3.05 ± 0.03	0.54 ± 0.03  (loss of methanol)
CCC(C)(/C=C/CO)OC.S	3.17 ± 0.09	0.85 ± 0.03  (loss of hydrogen sulfide)
CCC(C)(/C=C\CO)OC.S	3.21 ± 0.03	0.88 ± 0.03  (loss of hydrogen sulfide)
CCC(C)(C=S)OC.CCO	3.52 ± 0.03	0.89 ± 0.03  (loss of ethanol)
CO[C@@]1(C)[C@H](S)CC[C@@H]1C.O	4.35 ± 0.03	-0.25 ± 0.03  (loss of water)

N#CC1(ON)CCOC1
N=C=C1CCOC1.N=O	2.48 ± 0.03	2.23 ± 0.03
N#CC1=CCOC1.NO	3.28 ± 0.03	0.66 ± 0.03
C=CC(C#N)(CO)ON	3.50 ± 0.03	0.45 ± 0.03
N=C1NOC12CCOC2	3.81 ± 0.03	0.55 ± 0.03

CC(=O)OCCF
C=CF.CC(=O)O	2.49 ± 0.02	0.62 ± 0.02  (loss of acetic acid)
C=COC(C)=O.F	2.91 ± 0.02	0.52 ± 0.02  (loss of hydrogen fluoride)
C=C(O)OCCF	3.23 ± 0.02	1.14 ± 0.02  ([1,3] hydrogen shift)
C=C=O.OCCF	3.32 ± 0.02	1.70 ± 0.02  (loss of ketene)
CC(=O)OC(C)F	3.39 ± 0.02	-0.40 ± 0.02
CC1(F)OCCO1	3.47 ± 0.03	0.15 ± 0.02
C1CO1.CC(=O)F	3.89 ± 0.02	1.46 ± 0.02
C[C]O.O=CCF	4.64 ± 0.02	3.64 ± 0.02

CCC1CSC(=C=C=C=O)N1
CCC1CSC(C=C=C=O)=N1	1.99 ± 0.03	-0.91 ± 0.03  ([1,3] hydrogen shift)
C/C=C\CSC(=N)C=C=C=O	2.44 ± 0.03	0.02 ± 0.03
CC.O=C=C=C=C1N=CCS1	4.20 ± 0.03	0.60 ± 0.03  (loss of ethane)
CC/C=N/C(=C=C=C=O)SC	4.25 ± 0.03	0.40 ± 0.03